Isomers by computed energy, kcal/mol (electronic energies, gas phase; best shapes found; ±0.6 kcal/mol)

CC(O)(CF)C(=O)O  0.0
CC1(CF)OC1(O)O  30.2
OC1(O)CC1(O)CF  39.6

C[C@H]1CCS[C@@H]1Br  0.0
C[C@H](Br)[C@@H]1CCS1  14.5
C/C(Br)=C\CCS  17.9

C=C(C)N([PH2]=O)C(=C)N  0.0
C=C(C)N(OP)C(C)=N  56.3
C=C(C)N(OP)C(=C)N  63.9

COCC1=C(Cl)C(S)C1  0.0
COC[C@H]1C[C@]12S[C@H]2Cl  7.7
COC[C@H]1C[C@]12S[C@@H]2Cl  8.0
COCC1=C(C(S)Cl)C1  27.6